Loss of acetylene, calculated barrier and reaction energy (gas phase, electronic energies; products apart; closed-shell steps only)

barrier, reaction energy in kcal/mol
C=CN/C(=C/F)OC=C → C#C.C=CNC(=O)CF: 52.9 ± 0.6, +1.1 ± 0.6
C=COC(=O)SCCOC → C#C.COCCSC(=O)O: 64.2 ± 0.7, +29.4 ± 0.7
C#CC(N)P(C)N → C#C.CP(N)C=N: 66.0 ± 0.5, +22.8 ± 0.5
C=CC(C)C#COCC → C#C.CC=C=COCC: 66.8 ± 0.4, +30.2 ± 0.4
C#CC(Cl)(CCCCO)NC → C#C.C/N=C(\Cl)CCCCO: 70.1 ± 0.8, +15.7 ± 0.8
C#CC(O)=S → C#C.O=C=S: 70.7 ± 0.3, -10.5 ± 0.4
C=C/C(=C\Br)C(=C)F → C#C.CC(F)=C=CBr: 85.0 ± 0.6, +56.3 ± 0.6
C#CC(C)(CC)CCCCl → C#C.C=C(CC)CCCCl: 101.2 ± 0.7, +27.0 ± 0.7